Easiest reactions found, calculated (electronic energies, gas phase; reactants and products apart; closed-shell steps only; ±0.7 kcal/mol)

C=CNN(C)N.CN(C)C1=CC1
1. CN(N)/N=C/C[C@@H]1C[C@H]1N(C)C; activation energy 22.0 kcal/mol; ΔE = -52.7 kcal/mol  (addition)

* * *

CCP1COC(=O)N(C)C1
1. CCP(C=O)CN(C)C=O; activation energy 83.5 kcal/mol; ΔE = +12.8 kcal/mol
2. CCP(/C=N/C)COC=O; activation energy 93.3 kcal/mol; ΔE = +21.5 kcal/mol
3. CCP1[CH-][N+](C)=C(O)OC1; activation energy 99.0 kcal/mol; ΔE = +58.2 kcal/mol  ([1,4] hydrogen shift)

* * *

CO/C(Cc1ccncc1)=N\CCCO
1. C.O=C(Cc1ccncc1)/N=C/CCO; activation energy 66.9 kcal/mol; ΔE = -5.3 kcal/mol  (loss of methane)

* * *

CO/C(C)=N/CCC(C)=O
1. CC(=O)CCN(C)C(C)=O; activation energy 56.8 kcal/mol; ΔE = -18.0 kcal/mol  ([1,3] shift of a group)
2. CO/C(C)=N/C/C=C(/C)O; activation energy 71.6 kcal/mol; ΔE = +6.0 kcal/mol  ([1,3] hydrogen shift)
3. C=C=NCCC(C)=O.CO; activation energy 81.0 kcal/mol; ΔE = +37.4 kcal/mol  (loss of methanol)
4. C=C=O.CC/N=C(\C)OC; activation energy 91.0 kcal/mol; ΔE = +28.6 kcal/mol  (loss of ketene)

* * *

C[C@@H]1CCCO[C@]1(C)NN
1. C/C(=[NH+]\[NH-])C(C)CCCO; activation energy 54.0 kcal/mol; ΔE = +27.6 kcal/mol
2. C/C(=N\N)C(C)CCCO; activation energy 56.6 kcal/mol; ΔE = +3.8 kcal/mol
3. C=CC[C@@H](C)[C@](C)(O)NN; activation energy 86.6 kcal/mol; ΔE = +14.1 kcal/mol
4. CCCCCO/C(C)=N/N; activation energy 107.2 kcal/mol; ΔE = +6.7 kcal/mol

* * *

NC1=NCCO1.O=C1C=CC1Cl
1. N=C1NCCO1.O=C1C=CC1Cl; activation energy 31.6 kcal/mol; ΔE = +2.4 kcal/mol
2. N[C@@]1([C@H]2C=C(Cl)C2=O)NCCO1; activation energy 43.0 kcal/mol; ΔE = -8.6 kcal/mol  (addition)
3. O=C1C[C@@H](NC2=NCCO2)[C@@H]1Cl; activation energy 46.2 kcal/mol; ΔE = -21.2 kcal/mol  (addition)
4. O=C1[C@@H](Cl)C[C@H]1NC1=NCCO1; activation energy 60.9 kcal/mol; ΔE = -20.8 kcal/mol  (addition)
5. C=C[C@@H](Cl)C(=O)[C@@H]1CN=C(N)O1; activation energy 79.9 kcal/mol; ΔE = -27.9 kcal/mol

* * *

CO/C(CC(N)=O)=N/CN
1. CO/C(CC(=N)O)=N/CN; activation energy 47.3 kcal/mol; ΔE = +13.7 kcal/mol  ([1,3] hydrogen shift)
2. CO/C(CC(=N)[O-])=[NH+]/CN; activation energy 53.4 kcal/mol; ΔE = +34.3 kcal/mol  ([1,5] hydrogen shift)
3. CO/C(CC(N)O)=N/[C]N; activation energy 62.0 kcal/mol; ΔE = +44.3 kcal/mol
4. CO[C@@]1(/N=C/N)C[C@]1(N)O; activation energy 65.0 kcal/mol; ΔE = +36.6 kcal/mol
5. C=C(/N=C\N)OC.NC=O; activation energy 70.8 kcal/mol; ΔE = +27.3 kcal/mol

* * *

C/C=C(Br)\C(Cl)=N/C
1. C=N/C(Cl)=C(/Br)CC; activation energy 40.3 kcal/mol; ΔE = -0.6 kcal/mol  ([1,5] hydrogen shift)